Addition, calculated (gas phase, electronic energies; relative to separate molecules; closed-shell steps only; ±0.04 eV)

reaction energy, barrier in eV
C=CC(Br)CO.CCC(S)CS | CC[C@@H](S)CSCC[C@@H](Br)CO | -0.99 | 2.15
C#C/C(F)=C/N.Cl[C@@H]1NN2P[C@H]12 | C=C=C(F)[C@@H](N)N1[C@@H](Cl)[C@H]2PN21 | -0.79 | 1.88
C=CC[SiH2]C.CNCSCF | C[SiH2]CCCCNCSCF | -1.00 | 4.13
CC#CC(=O)Br.Oc1nnon1 | CC#CC(O)(Br)Oc1nnon1 | +0.08 | 1.70
O=C(O)CCF.OC#CC1=NC1 | O=C(CCF)OC([C]O)C1=NC1 | +0.46 | 1.73
CN1CC=CC1.O=c1ooc(=S)s1 | CN1C=C[C@@H]([C@@]2(O)OOC(=S)S2)C1 | -0.49 | 1.69
CN1CC1(C)F.N#CN=C=CO | CN1CC1(F)C/C(=C\O)N=C=N | -1.94 | 2.84
C=C(N)S.NCC(Cl)C=O | N=C(S)COCC(Cl)CN | -0.41 | 2.09
BSCCC=C.CC(P)CC=N | BSCCCCC(C)(P)CC=N | -0.94 | 3.68
C/C(=C\Br)ON.N#C/C(Br)=C\F | C=C(ON)[C@@H](Br)[C@H](F)[C@H](Br)C#N | -1.16 | 1.05